Substituent effects on [R]CS(=O)(=O)Cl with hydrogen sulfide (addition), calculated (electronic energies, gas phase; relative to separate molecules; lowest routes found; from a machine-learned potential, ±0.7 kcal/mol)

R = methyl: CCS(=O)(=O)Cl.S → CCS(=O)(O)(S)Cl

barrier, reaction energy (kcal/mol)
fluoro: 41.4, 35.2
methyl: 42.3, 38.0
silyl: 42.4, 37.7
mercapto: 43.0, 38.8
4-pyridyl: 43.2, 37.3
4-fluorophenyl: 43.2, 37.8
cyclopropyl: 44.0, 38.6
carbamoyl: 46.2, 37.7
acetamido: 49.1, 41.1
acetoxy: 49.8, 41.1
phenoxy: 52.0, 43.3